Calculated barriers for different R in [R]C=N with hydrogen bromide (addition) (gas phase, no zero-point energy; relative to separate molecules; lowest routes found; ±0.4 kcal/mol)

R = cyano: Br.N#CC=N → N#CC(N)Br

| R | barrier (kcal/mol) | reaction energy (kcal/mol) |
|---|---|---|
| cyano | 12.2 | -17.7 |
| H | 4.7 | -23.1 |
| chloromethyl | 5.9 | -20.5 |
| chloro | 11.1 | -12.5 |
| fluoromethyl | 7.1 | -20.9 |